Computed reactions, easiest found (electronic energies, gas phase; reactants and products apart; closed-shell steps only)

# C/C(N)=C(\O)S.O=CNNCO
→ C[C@@](N)(C(=O)S)[C@@H](O)NNCO: activation energy 23.7 ± 0.8 kcal/mol; energy change -15.9 ± 0.8 kcal/mol  (addition)

# BrC1ONCS1.FC1=NCSC1
→ BrC1ON(C2=NCSC2)CS1.F: activation energy 32.4 ± 0.9 kcal/mol; energy change -6.6 ± 0.8 kcal/mol

# CCN(CBr)C1=COC1
→ C=C(C=O)N(CC)CBr: activation energy 28.7 ± 0.7 kcal/mol; energy change -27.4 ± 0.6 kcal/mol  (ring opening)
→ C#CN(CC)CBr.C=O: activation energy 63.8 ± 0.6 kcal/mol; energy change +21.8 ± 0.6 kcal/mol  (retro-[2+2] cycloaddition)

# CCO[C@@H](C)[C@@H]1CC=CCC1
→ C=C/C=C\[C@H](C)[C@H](C)OCC: activation energy 99.5 ± 2.0 kcal/mol; energy change +18.8 ± 0.4 kcal/mol

# C#COC1=CC1O
→ C#COC(=C)C=O: activation energy 27.2 ± 0.3 kcal/mol; energy change -43.8 ± 0.3 kcal/mol
→ C#CO[C]/C=C\O: activation energy 28.2 ± 0.3 kcal/mol; energy change -0.8 ± 0.3 kcal/mol  (ring opening)
→ C#CC(O)C=C=O: activation energy 32.8 ± 0.3 kcal/mol; energy change -58.1 ± 0.3 kcal/mol
→ C#C.O=C1C=C1O: activation energy 72.1 ± 0.3 kcal/mol; energy change -17.1 ± 0.3 kcal/mol  (loss of acetylene)

# CC(O)(S)CO.CCP
→ CCPOC(C)(S)CO.[H][H]: activation energy 73.8 ± 0.6 kcal/mol; energy change +4.0 ± 0.6 kcal/mol